Computed reactions, easiest found (gas phase, electronic energies; reactants and products apart; closed-shell steps only)

Start: C=C(CC)C(S)CC

| product | barrier (kcal/mol) | reaction energy (kcal/mol) | kind |
|---|---|---|---|
| CC[C@H]1S[C@]1(C)CC | 49.6 ± 0.6 | -7.3 ± 0.6 |  |
| C=C(/C=C/C)CC.S | 64.2 ± 2.1 | 16.1 ± 0.6 | loss of hydrogen sulfide |
| CC[C@H]1CS[C@@H]1CC | 65.1 ± 2.1 | -3.6 ± 0.6 |  |
| CC[C@H]1CS[C@H]1CC | 65.7 ± 2.1 | -2.5 ± 0.6 |  |
| C=C(C=S)CC.CC | 81.4 ± 0.6 | 16.9 ± 0.6 | loss of ethane |
| C=C(CC)CC(C)S | 87.0 ± 0.6 | -0.6 ± 0.6 |  |

---

Start: CSP(Cl)C(C)=C=C=C=S

| product | barrier (kcal/mol) | reaction energy (kcal/mol) | kind |
|---|---|---|---|
| C/C(C=C=C=S)=P/Cl.C=S | 43.4 ± 2.1 | 33.6 ± 0.7 |  |
| CS/P=C(/C)C#CC(=S)Cl | 49.2 ± 0.7 | 12.9 ± 0.7 | [1,5] shift of a group |
| CC#CC(C)=C=S.S=PCl | 64.2 ± 0.7 | 10.3 ± 0.7 |  |
| CSP(Cl)C1=C(C#CS)C1 | 82.7 ± 0.7 | 29.8 ± 0.7 |  |

---

Start: CC(C)=C(Br)C(O)([SiH3])CN

| product | barrier (kcal/mol) | reaction energy (kcal/mol) | kind |
|---|---|---|---|
| Br.CC(C)=C([SiH3])C(=O)CN | 42.0 ± 0.7 | 0.3 ± 0.8 | loss of hydrogen bromide |
| CC(C)=C(Br)C([OH2+])([SiH2-])CN | 60.7 ± 0.7 | 59.6 ± 0.7 | [1,3] hydrogen shift |
| CC(C)=C(Br)/C([SiH3])=C/N.O | 68.7 ± 0.7 | -0.9 ± 0.7 | loss of water |
| CC(C)[C@]1(Br)O[C@]1([SiH3])CN | 77.8 ± 0.7 | 6.6 ± 0.7 |  |
| CC(C)=C(Br)C(=O)[SiH3].CN | 92.9 ± 0.7 | 14.4 ± 0.7 | loss of methylamine |

---

Start: CB(C)O/C=N/N

| product | barrier (kcal/mol) | reaction energy (kcal/mol) | kind |
|---|---|---|---|
| CB(C)O/[C-]=N/[NH3+] | 55.3 ± 0.5 | 46.7 ± 0.5 | [1,3] hydrogen shift |
| CB(C)OCN=N | 69.1 ± 0.5 | 7.2 ± 0.5 | [1,3] hydrogen shift |

---

Start: CCOC(C)CNBN

| product | barrier (kcal/mol) | reaction energy (kcal/mol) | kind |
|---|---|---|---|
| C=C.CC(O)CNBN | 73.1 ± 0.6 | 17.5 ± 0.6 | loss of ethylene |
| CC=O.CCCNBN | 92.7 ± 2.1 | 7.3 ± 0.6 | loss of acetaldehyde |

---

Start: CS/C(C)=C\F.N=CC=O

| product | barrier (kcal/mol) | reaction energy (kcal/mol) | kind |
|---|---|---|---|
| C/[S+]=C(/C)C(F)N/C=C\[O-] | 22.2 ± 0.7 | 8.5 ± 2.1 | addition |
| C=C(SC)[C@H](F)[C@H](O)C=N | 25.8 ± 0.7 | -16.6 ± 0.7 | addition |
| CS[C@]1(C)NC=CO[C@@H]1F | 33.8 ± 0.7 | -30.9 ± 0.7 | [4+2] cycloaddition |
| CS[C@H]1CO[C@H](C=N)[C@H]1F | 64.9 ± 0.7 | -22.9 ± 0.7 |  |

---

Start: C=C(C)N(C)CCOC

| product | barrier (kcal/mol) | reaction energy (kcal/mol) | kind |
|---|---|---|---|
| [CH2-]/[N+](C)=C(/C)CCOC | 79.4 ± 0.7 | 31.1 ± 0.6 | [1,4] shift of a group |
| C=C(C)N(C)CC.C=O | 89.5 ± 2.1 | 8.3 ± 0.6 | loss of formaldehyde |

---

Start: C/C(O)=C(\CS)SCNN

| product | barrier (kcal/mol) | reaction energy (kcal/mol) | kind |
|---|---|---|---|
| C=NN.CC(O)C(=S)CS | 39.1 ± 0.7 | 21.5 ± 0.7 |  |
| C=C(O)C(=C)SCNN.S | 54.6 ± 0.7 | 25.1 ± 0.7 | loss of hydrogen sulfide |
| C=C(O)C(CS)SCNN | 56.9 ± 0.7 | 6.4 ± 0.7 |  |
| CC(=O)C(=S)CS.CNN | 60.7 ± 2.1 | 18.6 ± 0.7 |  |